Calculated reaction energies (gas phase, no zero-point energy; products apart; closed-shell steps only; machine-learned potential, ±0.6 kcal/mol)

product, reaction energy (kcal/mol)

From CC(=O)NN1CC1CO
CC(=N)OC/N=C/CO	-17.2
C=NC(CO)OC(C)=N	-20.1
C=C(O)NN1CC1CO	21.7
C=C1CN1NC(C)=O.O	23.2